Isomers by computed energy, kcal/mol (electronic energies, gas phase; best shapes found; from a machine-learned potential, ±0.6 kcal/mol)

C[C@@H]1[C@@H](CN)P1O < CC(=O)PCCN < CC(=O)C(P)CN < C=CC(C)(O)PN < C[C@]1(O)P[C@@H]1CN < CC1(O)P[C-]1C[NH3+]
0.0, 4.8, 7.0, 8.2, 19.2, 78.7

---

N=C/C=N/O < N/C=C\N=O < O[C@H]1[C@@H]2NN12 < ON1C=CN1
0.0, 7.3, 28.6, 47.6

---

CCC(C=C=O)CCS < CC[C@H]1CCS[C@@H]1[C]O < CC[C@H]1CCS[C@H]1[C]O < CCC(C#CO)CCS
0.0, 27.6, 28.3, 29.5

---

C=C1CSC(=O)[C@H](C)[C@H]1C < C[C@H]1C(=S)OC2(CC2)[C@@H]1C < CC1=C(S)OC2(CC2)C1C < CC(=C=S)C(C)C1(O)CC1 < C=CC1(O/C(S)=C\C)CC1
0.0, 17.5, 30.4, 42.5, 53.4

---

C=C=NC(=O)C(O)=S < C#CNC(=O)C(=O)S < C#CNC(=O)C(O)=S < O/C([S-])=C1/[NH+]=C=CO1
0.0, 0.6, 2.0, 20.9

---

CC(=N)/C=C(C)/C=C/F < C=C(N)/C=C(C)\C=C\F < CC1=CC(F)/C1=C(/C)N < CC1=CC(F)/C1=C(\C)N < CC(N)=C=C(C)/C=C/F < C/C(C#CN)=C/C(C)F < CC(=N)C1=C(C)C1CF < C/C(=C/CF)C1=C(N)C1
0.0, 3.2, 7.6, 8.3, 16.9, 17.8, 28.1, 31.3